Lowest calculated barriers found (gas phase, electronic energies; products apart; closed-shell steps only; machine-learned potential)

**CC(=O)CC(F)Cc1ccncc1**
* CC(=O)/C=C/Cc1ccncc1.F, barrier 58.5 ± 0.9 kcal/mol, ΔE +14.4 ± 0.9 kcal/mol  (loss of hydrogen fluoride)
* C[C@@]12C[C@@H](F)CC3=C[C@@H]1N=C[C@H]3O2, barrier 65.2 ± 0.9 kcal/mol, ΔE +52.3 ± 0.9 kcal/mol
* C[C@@]12C[C@H](F)CC3=C[C@@H]1N=C[C@H]3O2, barrier 67.7 ± 0.9 kcal/mol, ΔE +54.4 ± 0.9 kcal/mol

---

**C#CCC(F)CC(C)C**
* C#C/C=C/CC(C)C.F, barrier 57.8 ± 0.6 kcal/mol, ΔE +11.6 ± 0.6 kcal/mol  (loss of hydrogen fluoride)
* C=C=C.CC(C)/C=C\F, barrier 62.5 ± 0.6 kcal/mol, ΔE +25.8 ± 0.6 kcal/mol
* C=C=C.CC(C)/C=C/F, barrier 62.5 ± 0.6 kcal/mol, ΔE +26.2 ± 0.6 kcal/mol
* C#CC/C=C/C(C)C.F, barrier 63.2 ± 0.6 kcal/mol, ΔE +14.5 ± 0.6 kcal/mol  (loss of hydrogen fluoride)

---

**CS(=O)(=O)C(F)CC1CC1**
* C=S(=O)(O)C(F)CC1CC1, barrier 63.4 ± 0.7 kcal/mol, ΔE +46.2 ± 0.7 kcal/mol  ([1,3] hydrogen shift)
* CS(=O)(=O)/C=C/C1CC1.F, barrier 65.7 ± 0.7 kcal/mol, ΔE +9.3 ± 0.7 kcal/mol  (loss of hydrogen fluoride)
* CS(=O)(O)=C(F)CC1CC1, barrier 68.3 ± 0.7 kcal/mol, ΔE +55.6 ± 0.7 kcal/mol  ([1,3] hydrogen shift)
* C=C(C)CC(F)S(C)(=O)=O, barrier 71.9 ± 2.1 kcal/mol, ΔE -7.6 ± 0.7 kcal/mol
* C/C=C/CC(F)S(C)(=O)=O, barrier 72.0 ± 2.1 kcal/mol, ΔE -7.1 ± 0.7 kcal/mol
* CS(=O)(=CF)OCC1CC1, barrier 107.0 ± 0.7 kcal/mol, ΔE +66.5 ± 0.7 kcal/mol  ([1,3] shift of a group)

---

**FC(CS)C(F)(F)F**
* F.FC(F)(F)C1CS1, barrier 68.1 ± 0.6 kcal/mol, ΔE +9.3 ± 0.6 kcal/mol  (loss of hydrogen fluoride)
* F.FC(F)(F)/C=C/S, barrier 68.2 ± 0.6 kcal/mol, ΔE +11.0 ± 0.6 kcal/mol  (loss of hydrogen fluoride)
* F.FC(F)=C(F)CS, barrier 81.9 ± 0.6 kcal/mol, ΔE +35.1 ± 0.6 kcal/mol  (loss of hydrogen fluoride)
* C=C(F)C(F)(F)F.S, barrier 82.0 ± 0.6 kcal/mol, ΔE +23.2 ± 0.6 kcal/mol  (loss of hydrogen sulfide)
* F.FC1CSC1(F)F, barrier 85.8 ± 2.1 kcal/mol, ΔE +20.2 ± 0.6 kcal/mol  (loss of hydrogen fluoride)
* FC(S)CC(F)(F)F, barrier 102.2 ± 0.7 kcal/mol, ΔE -1.7 ± 0.6 kcal/mol

---

**CC(=O)NCC(F)P(C)C**
* CC(=O)N/C=C/P(C)C.F, barrier 64.4 ± 0.7 kcal/mol, ΔE +8.1 ± 0.7 kcal/mol  (loss of hydrogen fluoride)
* C=C(F)P(C)C.CC(=N)O, barrier 66.7 ± 0.7 kcal/mol, ΔE +29.5 ± 0.7 kcal/mol
* CC(=O)CP(C)C(F)CN, barrier 82.1 ± 0.7 kcal/mol, ΔE +15.6 ± 0.7 kcal/mol
* C.CP(C)C(F)CN=C=O, barrier 88.3 ± 0.7 kcal/mol, ΔE +17.1 ± 0.7 kcal/mol  (loss of methane)
* C=C(F)P(C)C.CC(N)=O, barrier 89.6 ± 0.7 kcal/mol, ΔE +18.9 ± 0.7 kcal/mol
* C=CF.CC(=N)OP(C)C, barrier 94.1 ± 0.7 kcal/mol, ΔE +24.9 ± 0.7 kcal/mol
* CP(C)C(F)C=N.C[C]O, barrier 96.4 ± 0.7 kcal/mol, ΔE +91.6 ± 0.7 kcal/mol
* CC(=O)N(CCF)P(C)C, barrier 102.3 ± 0.7 kcal/mol, ΔE -2.0 ± 0.7 kcal/mol
* C=N.CC(=O)C(F)P(C)C, barrier 108.3 ± 0.7 kcal/mol, ΔE +39.4 ± 0.7 kcal/mol

---

**CC(=O)CC(F)CC(=O)O**
* C[C@@]1(O)C[C@@H](F)C=C(O)O1, barrier 42.1 ± 0.7 kcal/mol, ΔE +17.4 ± 0.7 kcal/mol
* CC(=O)C/C=C\C(=O)O.F, barrier 58.0 ± 0.7 kcal/mol, ΔE +14.3 ± 0.7 kcal/mol  (loss of hydrogen fluoride)
* CC(=O)C/C=C/C(=O)O.F, barrier 58.6 ± 0.7 kcal/mol, ΔE +14.4 ± 0.7 kcal/mol  (loss of hydrogen fluoride)
* C=C(C)O.O=C(O)/C=C\F, barrier 61.6 ± 0.7 kcal/mol, ΔE +39.3 ± 0.7 kcal/mol
* C/C(O)=C/C(F)CC(=O)O, barrier 68.0 ± 0.7 kcal/mol, ΔE +9.9 ± 0.7 kcal/mol  ([1,3] hydrogen shift)
* C=C(O)CC(F)CC(=O)O, barrier 70.4 ± 0.7 kcal/mol, ΔE +12.2 ± 0.7 kcal/mol  ([1,3] hydrogen shift)
* CC(=O)CC(F)C=C(O)O, barrier 74.5 ± 0.7 kcal/mol, ΔE +25.9 ± 0.7 kcal/mol  ([1,3] hydrogen shift)
* CC(=O)CC(F)C=C=O.O, barrier 78.7 ± 0.7 kcal/mol, ΔE +38.5 ± 0.7 kcal/mol  (loss of water)
* CC(=O)CC(C)F.O=C=O, barrier 78.8 ± 0.7 kcal/mol, ΔE -5.7 ± 0.7 kcal/mol  (loss of carbon dioxide)